Computed reactions and their energies (gas phase, no zero-point energy; reactants and products apart; closed-shell steps only; machine-learned potential)

{"reactant": "CC(C=O)C=O.FC1=NC1Br", "reactions_ev": [{"product": "C/C(C=O)=C/O[C@]1(F)N[C@@H]1Br", "reaction_energy": -1.14, "error": 0.03, "type": "addition"}, {"product": "C[C@H](C=O)[C@@H](O)N1C(F)=C1Br", "reaction_energy": 1.02, "error": 0.03, "type": "addition"}, {"product": "CC(C=O)C(=O)/N=C(/F)CBr", "reaction_energy": -2.81, "error": 0.03}]}

* * *

{"reactant": "CCC(C)(Br)C#CN", "reactions_ev": [{"product": "CCC(C)=C=C(N)Br", "reaction_energy": -0.07, "error": 0.02, "type": "[1,3] shift of a group"}, {"product": "Br.C=C(C#CN)CC", "reaction_energy": 0.84, "error": 0.03, "type": "loss of hydrogen bromide"}, {"product": "C[C@H](Br)[C@H](C)C#CN", "reaction_energy": 0.01, "error": 0.02}, {"product": "C=C.CC(Br)=C=CN", "reaction_energy": 1.09, "error": 0.03, "type": "loss of ethylene"}, {"product": "CCC(C#CN)CBr", "reaction_energy": 0.13, "error": 0.02}]}

* * *

{"reactant": "CC#CC(=O)ONC", "reactions_ev": [{"product": "C=N.CC#CC(=O)O", "reaction_energy": -0.84, "error": 0.02}, {"product": "C=C=C=C=O.CNO", "reaction_energy": 1.83, "error": 0.02}]}

* * *

{"reactant": "CC1(O/N=C(\\F)Cl)C=C1", "reactions_ev": [{"product": "CC1=C[C@H]1[C@](F)(Cl)N=O", "reaction_energy": 0.09, "error": 0.03, "type": "[3,3] sigmatropic shift"}, {"product": "CC1=C[C@H]1[C@@](F)(Cl)N=O", "reaction_energy": 0.08, "error": 0.03, "type": "[3,3] sigmatropic shift"}, {"product": "C=C1C=C1.O=NC(F)Cl", "reaction_energy": 1.78, "error": 0.03}]}

* * *

{"reactant": "BrC(Br)N1N=CCS1", "reactions_ev": [{"product": "SC/C=N\\N=C(Br)Br", "reaction_energy": 0.15, "error": 0.02}, {"product": "S=CC/N=N/C(Br)Br", "reaction_energy": 0.69, "error": 0.02}, {"product": "S/C=C\\N=N\\C(Br)Br", "reaction_energy": 0.38, "error": 0.02}, {"product": "BrC(Br)=NNC1CS1", "reaction_energy": 0.33, "error": 0.02}, {"product": "S=C/C=N\\NC(Br)Br", "reaction_energy": 0.22, "error": 0.02}, {"product": "N=CCSN=C(Br)Br", "reaction_energy": -0.38, "error": 0.02}]}

* * *

{"reactant": "CN[C@]1(C)CC[C@H]1Cl", "reactions_ev": [{"product": "C[NH2+][C@]1(C)[CH-]C[C@H]1Cl", "reaction_energy": 2.93, "error": 0.02, "type": "[1,3] hydrogen shift"}, {"product": "CCC(Cl)/C(C)=N/C", "reaction_energy": -0.44, "error": 0.02}, {"product": "CCC(Cl)/C(C)=N\\C", "reaction_energy": -0.35, "error": 0.02}]}

* * *

{"reactant": "COC(O)(Cl)C#CCS", "reactions_ev": [{"product": "COC(=O)C#CCS.Cl", "reaction_energy": -0.33, "error": 0.03, "type": "loss of hydrogen chloride"}, {"product": "COC(O)=C=C=CS.Cl", "reaction_energy": 0.85, "error": 0.03, "type": "loss of hydrogen chloride"}, {"product": "COC(=O)/C(Cl)=C/CS", "reaction_energy": -1.8, "error": 0.03}, {"product": "CO.O=C(Cl)C#CCS", "reaction_energy": 0.31, "error": 0.03, "type": "loss of methanol"}, {"product": "C=O.OC(Cl)=C=CCS", "reaction_energy": 0.76, "error": 0.03, "type": "loss of formaldehyde"}, {"product": "CCl.O=C(O)C#CCS", "reaction_energy": -0.47, "error": 0.03, "type": "loss of chloromethane"}, {"product": "COC(O)(Cl)/C=C1\\CS1", "reaction_energy": -0.56, "error": 0.03}]}

* * *

{"reactant": "ClC1OS1", "reactions_ev": [{"product": "O=C(S)Cl", "reaction_energy": -1.92, "error": 0.01}, {"product": "O=CSCl", "reaction_energy": -1.41, "error": 0.01}]}